[3,3] sigmatropic shift, calculated (gas phase, no zero-point energy; closed-shell steps only; machine-learned potential)

(reaction energy; kcal/mol)
C#C[C@]1(C)C(=C=C)C[C@@H]1C | CC1=C=CCC#CCC1C | -9.9 ± 0.4
OC#CCC/C=N\O | C=C=C(O)N(O)C=C | 8.1 ± 0.6
C=C=C(F)N(OC)C(C)N=C | C=C(C/N=C\C)/C(F)=N\OC | -32.8 ± 0.8
O=CC1C=COC(=S)C1 | C=C1O/C=C\C=C\OS1 | 59.3 ± 0.6
CCOC1CC(=S)C1=C=O | C=C1SC(=O)/C1=C\OCC | -13.4 ± 0.7
C=C1CSC=C(OC)C1 | C=C1CC(C=S)(OC)C1 | 27.1 ± 0.6
C#COCN(C)BC | C=[N+](C)[BH-](C)C=C=O | -21.8 ± 0.6
C#CC(=O)OC=N | O=C=C=CNC=O | -15.3 ± 0.5
C#CCOC1=C(N=S)C1C | C=C=C[C@]1(N=S)C(=O)[C@@H]1C | -28.9 ± 2.1
C=NC1(C)CC=CO1 | CC1=NCC(C=O)C1 | -17.9 ± 0.6
C=CCS/N=C(\C)N=C | C=CCC(C)(N=C)N=S | 23.0 ± 2.1
C=CC1CC(=O)N1C | C=C1OCC=CN1C | 13.6 ± 0.6